Lowest calculated barriers found (gas phase, electronic energies; reactants and products apart; closed-shell steps only)

# CC(=O)/C=C(\[O-])CCC#N

| product | barrier (kcal/mol) | reaction energy (kcal/mol) |
|---|---|---|
| CC(=O)CC(=O)C[CH-]C#N | 45.0 ± 0.7 | +29.7 ± 0.7 |
| C=C([O-])CC(=O)CCC#N | 72.1 ± 0.7 | +19.0 ± 0.7 |
| C=C=NC(C(=C)[O-])C(C)=O | 84.1 ± 0.8 | +54.5 ± 0.7 |
| C/C(C=O)=C(\[O-])CCC#N | 128.7 ± 0.7 | +2.5 ± 0.7 |

# C=CC(=C=C(O)C=S)C=S

| product | barrier (kcal/mol) | reaction energy (kcal/mol) |
|---|---|---|
| C=CC1=C(C(=O)C=S)C1S | 33.0 ± 0.7 | +7.0 ± 0.7 |
| CC1C(C=S)=C1C(=O)C=S | 41.8 ± 0.7 | +8.5 ± 0.7 |
| C=C/C(C=S)=C\C(=O)C=S | 48.5 ± 0.7 | -19.8 ± 0.7 |
| C/C=C(/C=S)C1=C(O)C1=S | 58.4 ± 2.2 | -12.4 ± 0.7 |

# OC1NCC(Cl)=C1S

| product | barrier (kcal/mol) | reaction energy (kcal/mol) |
|---|---|---|
| NC/C(Cl)=C(/S)C=O | 39.5 ± 0.6 | +7.0 ± 0.6 |
| O.SC1=C(Cl)CN=C1 | 50.8 ± 0.6 | +7.0 ± 0.6 |
| O=CNC/C(Cl)=C/S | 62.7 ± 0.6 | -6.2 ± 0.6 |
| S[C@]12O[C@H]1NC[C@@H]2Cl | 69.9 ± 0.6 | +15.5 ± 0.6 |
| O/C=N/C/C(Cl)=C/S | 70.3 ± 0.6 | +5.8 ± 0.6 |
| O[C@H]1N2C[C@H](Cl)[C@]12S | 84.9 ± 0.6 | +33.8 ± 0.6 |
| O[C@H]1NC[C@@H](Cl)C1=S | 88.6 ± 0.6 | +3.4 ± 0.6 |

# CC1=NC[C@H]2CBC[C@@]12C

| product | barrier (kcal/mol) | reaction energy (kcal/mol) |
|---|---|---|
| CBCC1C=NC(C)=C1C | 66.3 ± 0.7 | +12.8 ± 0.7 |
| C=BCC1(C)CCN=C1C | 67.4 ± 0.7 | +28.7 ± 0.7 |
| C=C1NC[C@H]2CBC[C@@]12C | 71.0 ± 0.7 | +7.2 ± 0.7 |
| CC1=[NH+][CH-][C@H]2CBC[C@@]12C | 75.9 ± 0.7 | +39.1 ± 0.7 |
| C.CC1=C2CBCC2C=N1 | 87.0 ± 0.7 | +24.1 ± 0.7 |
| C/C1=N/C/C=C\BCC1C | 92.3 ± 0.7 | +24.6 ± 0.7 |
| C[C@@H]1N2C[C@H]3CB2C[C@]31C | 116.8 ± 0.8 | +28.7 ± 0.7 |

# C=C(O)CC=S.C=C=NC1C=C1

| product | barrier (kcal/mol) | reaction energy (kcal/mol) |
|---|---|---|
| C=C=N[C@H]1C[C@H]1CC(=O)CC=S | 18.5 ± 0.8 | -57.6 ± 0.8 |

# N[C@H]1CN[C@H]2O[C@@H]12

| product | barrier (kcal/mol) | reaction energy (kcal/mol) |
|---|---|---|
| NC1CNCC1=O | 32.2 ± 0.5 | -18.4 ± 0.5 |
| N[C@H]1CN=C[C@H]1O | 59.2 ± 0.5 | -14.6 ± 0.5 |
| N[C@H]1CN[C@H]1C=O | 62.4 ± 0.5 | +4.9 ± 0.5 |
| C1=C[C@@H]2O[C@@H]2N1.N | 73.0 ± 0.5 | +14.2 ± 0.5 |
| C=NCC(N)C=O | 82.6 ± 0.5 | -2.4 ± 0.5 |

# NCC#CC(Br)SO

| product | barrier (kcal/mol) | reaction energy (kcal/mol) |
|---|---|---|
| Br.NCC#CC=S=O | 22.0 ± 0.6 | +8.6 ± 0.6 |
| NC=C=C=CBr.OS | 62.9 ± 0.6 | +26.8 ± 0.6 |

# C=C(O)OCC(C#CO)CC

| product | barrier (kcal/mol) | reaction energy (kcal/mol) |
|---|---|---|
| CC[C@H]1CO[C@](C)(O)C1=C=O | 15.0 ± 0.4 | -49.3 ± 0.4 |
| C=C(O)OCC(C=C=O)CC | 61.7 ± 0.5 | -29.5 ± 0.4 |
| C#COCC(C#CO)CC.O | 88.9 ± 0.4 | +42.9 ± 0.4 |